Substituent effects on [R]C1CS1 with formonitrile oxide (addition), computed (gas phase, electronic energies; relative to separate molecules; lowest routes found; ±0.7 kcal/mol)

R = phenyl: C#[N+][O-].c1ccc(C2CS2)cc1 → [O-]/N=C\[S+]1CC1c1ccccc1

barrier, kcal/mol
C#[N+][O-].c1coc(C2CS2)c1 → [O-]/N=C\[S+]1CC1c1ccco1: 18
C#[N+][O-].CS(=O)(=O)C1CS1 → CS(=O)(=O)C1C[S+]1/C=N\[O-]: 19
C#[N+][O-].COCC1CS1 → COCC1C[S+]1/C=N\[O-]: 19
C#[N+][O-].c1ccc(C2CS2)cc1 → [O-]/N=C\[S+]1CC1c1ccccc1: 21
C#[N+][O-].O=C(O)CC1CS1 → O=C(O)CC1C[S+]1/C=N\[O-]: 21
C#[N+][O-].ClC1CS1 → [O-]/N=C\[S+]1CC1Cl: 22
C#[N+][O-].FC(F)C1CS1 → [O-]/N=C\[S+]1CC1C(F)F: 25